Lowest calculated barriers found (electronic energies, gas phase; reactants and products apart; closed-shell steps only; from a machine-learned potential)

O=C/C(CO)=N\CCl
→ O/C=C(CO)\N=C\Cl: ΔE -4 ± 1 kcal/mol, Ea = 35 ± 1 kcal/mol
→ C=O.OC=C=NCCl: ΔE 43 ± 1 kcal/mol, Ea = 55 ± 1 kcal/mol
→ C=N/C(=C\OCl)CO: ΔE 51 ± 1 kcal/mol, Ea = 58 ± 2 kcal/mol
→ O=C/C(=C\O)NCCl: ΔE -9 ± 1 kcal/mol, Ea = 65 ± 1 kcal/mol

CSC(C)(Cl)C(C)(C)P
→ C=C(SC)C(C)(C)P.Cl: ΔE 16 ± 1 kcal/mol, Ea = 32 ± 1 kcal/mol
→ C=C(Cl)C(C)(C)P.CS: ΔE 22 ± 1 kcal/mol, Ea = 69 ± 2 kcal/mol
→ CS[C@@](C)(Cl)[C@H](C)CP: ΔE -1 ± 1 kcal/mol, Ea = 98 ± 2 kcal/mol

C=C=C1[C@@H](N)[C@@H]1NC
→ CC#CC(C=N)NC: ΔE -23 ± 1 kcal/mol, Ea = 32 ± 1 kcal/mol

CCC(F)(S)C#CON
→ CCC(=S)C#CON.F: ΔE 5 ± 1 kcal/mol, Ea = 41 ± 1 kcal/mol
→ CCC(S)=C=C(F)ON: ΔE -11 ± 1 kcal/mol, Ea = 45 ± 1 kcal/mol
→ C=C.NOC=C=C(F)S: ΔE 21 ± 1 kcal/mol, Ea = 55 ± 1 kcal/mol

OC[C@]1(Cl)C[C@@H](Cl)C1
→ Cl.OCC1(Cl)C=CC1: ΔE 24 ± 1 kcal/mol, Ea = 64 ± 1 kcal/mol
→ OC[C@@]1(Cl)C[C@@H]1CCl: ΔE 7 ± 1 kcal/mol, Ea = 73 ± 2 kcal/mol
→ O[C@@]1(Cl)CC[C@H](Cl)C1: ΔE -21 ± 1 kcal/mol, Ea = 95 ± 1 kcal/mol
→ C=O.Cl[C@H]1C[C@@H](Cl)C1: ΔE 23 ± 1 kcal/mol, Ea = 100 ± 1 kcal/mol

CC(C)(C)C(O)([SiH3])CS
→ CC(C)(C)C(=O)CS.[SiH4]: ΔE 10 ± 1 kcal/mol, Ea = 54 ± 1 kcal/mol
→ CC(C)(C)C1(CS)O[SiH2]1.[H][H]: ΔE 20 ± 1 kcal/mol, Ea = 62 ± 1 kcal/mol
→ CC(C)(C)CC(=O)[SiH3].S: ΔE 9 ± 1 kcal/mol, Ea = 75 ± 1 kcal/mol
→ C=S.CC(C)(C)C(O)[SiH3]: ΔE 27 ± 1 kcal/mol, Ea = 78 ± 1 kcal/mol
→ CC(C)(C)C(=O)[SiH3].CS: ΔE 11 ± 1 kcal/mol, Ea = 85 ± 1 kcal/mol
→ CC(C)C.O=C([SiH3])CS: ΔE 13 ± 1 kcal/mol, Ea = 86 ± 1 kcal/mol

C=CC(=O)C1CCC1
→ C=C.C=CC(=O)C=C: ΔE 23 ± 1 kcal/mol, Ea = 68 ± 2 kcal/mol
→ C=CC(O)=C1CCC1: ΔE 9 ± 1 kcal/mol, Ea = 71 ± 1 kcal/mol
→ CC1C(=O)C12CCC2: ΔE 24 ± 1 kcal/mol, Ea = 71 ± 1 kcal/mol
→ C1=CCC1.C=CC=O: ΔE 33 ± 1 kcal/mol, Ea = 82 ± 1 kcal/mol
→ C[C@@H]1C(=O)[C@H]2C[C@@H]1C2: ΔE -12 ± 1 kcal/mol, Ea = 97 ± 1 kcal/mol

CC(F)C(=O)O.FC1(C=S)C=C1
→ C[C@@H](F)C(=O)O[C@@H](S)C1(F)C=C1: ΔE -13 ± 1 kcal/mol, Ea = 15 ± 1 kcal/mol
→ C[C@@H](F)C(=O)O[C@@H]1C[C@@]1(F)C=S: ΔE -31 ± 1 kcal/mol, Ea = 28 ± 1 kcal/mol
→ CC(F)C(=O)OSCC1(F)C=C1: ΔE -2 ± 1 kcal/mol, Ea = 38 ± 1 kcal/mol
→ C/C(F)=C(/O)O[C@@H]1C[C@@]1(F)C=S: ΔE -7 ± 1 kcal/mol, Ea = 44 ± 1 kcal/mol